Lowest calculated barriers found (gas phase, no zero-point energy; relative to the pair in contact; products in contact; closed-shell steps only; from a machine-learned potential)

product, barrier, reaction energy (kcal/mol)

CS.O=C(C[N+](=O)[O-])OP(=O)([O-])O
C[SH]=O.O=NCC(=O)OP(=O)([O-])O	60.3 ± 0.9	+11.9 ± 0.9  (substitution at oxygen)
C=[N+]([O-])[O-].CC(=O)CF
CC([O-])(CF)C[N+](=O)[O-]	5.1 ± 0.7	+0.1 ± 0.7  (addition)
C=C([O-])CF.C[N+](=O)[O-]	19.0 ± 0.6	+2.9 ± 0.7  (hydrogen transfer between molecules)
C/C([O-])=C\F.C[N+](=O)[O-]	21.9 ± 0.6	+8.1 ± 0.6  (hydrogen transfer between molecules)
CC([O-])(CF)OCN=O	27.9 ± 0.6	-7.7 ± 0.6
CC(=O)CCC(=O)F.[Cl-]
C/C([O-])=C/CC(=O)Cl.F	55.2 ± 0.6	+29.6 ± 0.6
C[S+](O)CCl.O
C[SH+]O.OCCl	64.8 ± 0.5	+21.0 ± 0.4
C[S+](O)CO.Cl	90.5 ± 0.5	+16.7 ± 0.4
COc1ccc(C=[NH2+])cc1.N
C[O+]=C1C=CC(C=N)C=C1.N	92.5 ± 0.8	+47.3 ± 0.8